[4+2] cycloaddition: 25 computed examples (electronic energies, gas phase; relative to separate molecules)

reaction energy, barrier in kcal/mol
C=CC(=O)CCN.C=P | NCCC1=CCCPO1 | -43.6 ± 0.6 | 11.8 ± 0.6
C=CC(=O)CC#N.c1cc[nH]c1 | N#CCC(=O)[C@H]1C[C@H]2C=C[C@@H]1N2 | -5.2 ± 0.8 | 14.7 ± 0.8
CC(=O)/C=C/C(F)(F)F.c1ccoc1 | CC(=O)[C@H]1[C@H](C(F)(F)F)[C@@H]2C=C[C@H]1O2 | -13.8 ± 1.0 | 16.0 ± 1.0
C=CC(=O)CCl.c1ccoc1 | O=C(CCl)[C@H]1C[C@@H]2C=C[C@H]1O2 | -13.0 ± 0.8 | 17.0 ± 0.8
C=CC=C.CC(=O)/C=C/CCl | CC(=O)[C@H]1CC=CC[C@@H]1CCl | -44.5 ± 0.8 | 17.3 ± 0.8
C=COC.CC(=O)/C=C\C(F)F | CO[C@H]1C[C@@H](C(F)F)C=C(C)O1 | -37.3 ± 0.8 | 18.4 ± 0.8
C=CC(=O)CSC.C=CO | CSCC1=CCCC(O)O1 | -30.5 ± 0.7 | 21.4 ± 0.7
C=C(C)/C=C/C(C)=O.C=CC(=C)C | C=C(C)[C@H]1CC(C)=CC[C@@H]1C(C)=O | -37.0 ± 0.5 | 21.7 ± 0.5
C=CC(=O)CBr.C=COC | COC1CCC=C(CBr)O1 | -34.0 ± 0.7 | 21.7 ± 0.7
C=CC(=C)OC.CC(=O)/C=C/S | COC1=CC[C@H](S)[C@@H](C(C)=O)C1 | -40.3 ± 0.9 | 22.2 ± 0.8
C=CC(=O)C[SiH3].C=CC=C | C=CC1CCC=C(C[SiH3])O1 | -24.3 ± 0.7 | 24.0 ± 0.7
C=C/C=C/OC.C=CC(=O)CO | CO/C=C/C1CCC=C(CO)O1 | -22.0 ± 0.5 | 25.3 ± 0.5
CC(=O)/C=C/N.CC(=O)O | CC1=C[C@H](N)O[C@](C)(O)O1 | 2.1 ± 0.7 | 25.4 ± 0.7
C=C/C=C\C(C)=O.c1cc[nH]c1 | CC(=O)[C@H]1C=CC[C@H]2NC=C[C@H]21 | -14.7 ± 0.8 | 27.9 ± 0.8
C/C(S)=C/C#N.C1=CCSC=C1 | C[C@]1(S)[C@@H]2C=C[C@@H](CS2)[C@H]1C#N | -27.9 ± 0.8 | 28.6 ± 0.8
C=CC(=C)OC.C=CC(C)=O | C=C(OC)C1CC=C(C)OC1 | -25.1 ± 0.4 | 28.7 ± 0.5
C#N.C=CC(=O)CO | OCC1=CCN=CO1 | -12.3 ± 0.6 | 28.8 ± 0.6
C#N.C=CC(=O)COC | COCC1=CCN=CO1 | -15.5 ± 0.6 | 29.2 ± 0.6
C=CC(=O)CBr.C=CO | OC1CC=C(CBr)OC1 | -27.8 ± 0.6 | 30.5 ± 0.6
C=CCC(=O)C=C.Oc1ccccc1 | C=CCC(=O)[C@H]1C[C@H]2C=C[C@@H]1C(O)=C2 | 2.0 ± 0.6 | 31.0 ± 0.6
CC(=O)/C=C/C1CC1.O=CO | CC1=C[C@H](C2CC2)O[C@H](O)O1 | -1.8 ± 0.4 | 31.3 ± 0.5
COC/C=C\C(C)=O.c1ccoc1 | COC[C@H]1C=C(C)O[C@@H]2OC=C[C@@H]21 | -12.1 ± 0.5 | 32.6 ± 0.5
CC(=O)/C=C/B(O)O.c1c[nH]cn1 | C[C@]1(/C=C/B(O)O)O[C@H]2N=C[C@@H]1N2 | 16.0 ± 0.9 | 33.6 ± 0.9
CC(=O)/C=C/S.Oc1ccccc1 | CC1=C[C@H](S)[C@H]2C=CC(O)=C[C@H]2O1 | 8.0 ± 0.9 | 40.5 ± 0.9
C=C/C=C/OC.CC(=O)/C=C\C#N | CO/C=C/[C@H]1CN=C=C[C@H]1C(C)=O | 19.2 ± 0.9 | 44.6 ± 0.9